C=C=C with 16 partners: lowest computed barriers found (gas phase, electronic energies; relative to separate molecules; closed-shell steps only; machine-learned potential)

| partner | products | barrier (kJ/mol) | reaction energy (kJ/mol) |
|---|---|---|---|
| dimethylamine | C=[C-]C[NH+](C)C | 171 ± 2 | +143 ± 2 |
| hydrogen bromide | C=CCBr | 127 ± 8 | -130 ± 2 |
| phosphaethene | C#CCPC | 65 ± 1 | -124 ± 1 |
| furan | C=C1C[C@H]2C=C[C@@H]1O2 | 98 ± 1 | -96 ± 1 |
| phenol | C=C1C[C@H]2C=C[C@@H]1C=C2O | 152 ± 2 | -45 ± 2 |
| hydrazoic acid | C=C1CN=NN1 | 92 ± 2 | -162 ± 2 |
| methanethiol | C=C(C)SC | 198 ± 2 | -163 ± 2 |
| diazomethane | C=C1CN=NC1 | 65 ± 2 | -195 ± 2 |
| ethanol | C=C(C)OCC | 200 ± 1 | -151 ± 1 |
| N,N-dimethylvinylamine | C#CCCCN(C)C | 146 ± 2 | -81 ± 2 |
| 2-methoxybutadiene | C=C1CCC=C(OC)C1 | 112 ± 2 | -235 ± 2 |
| phosphoric acid | C=C(C)OP(=O)(O)O | 111 ± 2 | -122 ± 2 |
| hydrazine | C=C(N)CN | 309 ± 9 | -255 ± 2 |
| cyclopentadiene | C=C1C[C@H]2C=C[C@@H]1C2 | 82 ± 1 | -165 ± 2 |
| nitrone | C=C1CCN(C)O1 | 58 ± 2 | -197 ± 2 |
| acetic acid | C=C(C)OC(C)=O | 135 ± 1 | -117 ± 1 |